Lowest calculated barriers found (gas phase, electronic energies; ±3 kJ/mol)

{
  "reactant": "C[C@@]1(CO)OCC[C@H](S)O1",
  "reactions_kj_mol": [
    {
      "product": "CC(O)(CO)OCCC=S",
      "reaction_energy": 41,
      "barrier": 207
    }
  ]
}